Computed reactions and their energies (gas phase, no zero-point energy; reactants and products apart; closed-shell steps only; from a machine-learned potential, ±0.6 kcal/mol)

From CN1C[C@@](C)(NN)[C@@H]1F
* C/C(=N/N)C(F)N(C)C, ΔE = -13.9 kcal/mol
* C.CN1C/C(=N\N)C1F, ΔE = +14.9 kcal/mol  (loss of methane)

From CC1(N2OC(=O)O2)NO1.NC1=CCC1P
* C[C@@]1(N2OC(=O)O2)N[C@@H]2C[C@@H](P)[C@]2(N)O1, ΔE = -80.4 kcal/mol